Calculated reactions, lowest barriers found (gas phase, no zero-point energy; relative to separate molecules; products apart, ions in contact; closed-shell steps only)

**CCC#CN=O.N=CS/N=C\F**

| product | barrier (kcal/mol) | reaction energy (kcal/mol) |
|---|---|---|
| CCC#C[N-]O.N=C=[S+]/N=C\F | 42.0 ± 2.2 | +34.3 ± 2.2 |

---

**CC1=C[C@H]2C[C@H]2C1**

| product | barrier (kcal/mol) | reaction energy (kcal/mol) |
|---|---|---|
| CC1=CCCC=C1 | 54.5 ± 0.3 | -11.2 ± 0.3 |
| CC1C=CCC=C1 | 55.4 ± 0.3 | -9.3 ± 0.3 |
| C=C/C=C\C(=C)C | 56.1 ± 2.0 | +8.4 ± 0.3 |
| C=C1C=CC(C)C1 | 65.0 ± 0.3 | -8.2 ± 0.3 |

---

**CCC(CN)CF**

| product | barrier (kcal/mol) | reaction energy (kcal/mol) |
|---|---|---|
| C=C(CC)CN.F | 61.7 ± 0.5 | +10.9 ± 0.5 |
| C=C(CC)CF.N | 67.1 ± 0.5 | +13.2 ± 0.5 |
| CC/C=C/F.CN | 85.4 ± 2.1 | +24.7 ± 0.5 |
| C=N.CCCCF | 106.3 ± 0.5 | +21.5 ± 0.5 |
| CCCC(N)CF | 120.0 ± 0.5 | -1.6 ± 0.5 |

---

**CCN1C[C@H]1[C@H](N)CS**

| product | barrier (kcal/mol) | reaction energy (kcal/mol) |
|---|---|---|
| CCN1CC1/C=C/S.N | 67.1 ± 0.6 | +16.6 ± 0.6 |
| C=S.CCN1CC1CN | 77.0 ± 0.7 | +29.8 ± 0.6 |
| C=C(N)C1CN1CC.S | 77.1 ± 0.6 | +14.0 ± 0.6 |

---

**C[Si@]1(N)S[C@H]2C[C@]1(N)ON2**

| product | barrier (kcal/mol) | reaction energy (kcal/mol) |
|---|---|---|
| C=C(N)[Si](C)(N)S/C=[NH+]\[O-] | 42.6 ± 0.8 | +17.1 ± 0.7 |
| C[Si@]1(N)S[C@H](NO)CC1=N | 53.7 ± 0.7 | +5.6 ± 0.7 |
| C[C@H]1NOC(=N)[Si@@](C)(N)S1 | 94.4 ± 0.8 | +1.2 ± 0.7 |

---

**N/C(=C\CN/C(N)=C/O)CBr**

| product | barrier (kcal/mol) | reaction energy (kcal/mol) |
|---|---|---|
| C=C(N)[C@H]1CNC(=[NH2+])[C@@H]1O.[Br-] | 34.1 ± 0.8 | -28.2 ± 0.8 |

---

**CCC(=O)OC1=C(C)CN1C**

| product | barrier (kcal/mol) | reaction energy (kcal/mol) |
|---|---|---|
| C=C(C)/C(=N/C)OC(=O)CC | 29.4 ± 0.8 | -23.0 ± 0.8 |

---

**C=C1CN2COC12C**

| product | barrier (kcal/mol) | reaction energy (kcal/mol) |
|---|---|---|
| C=NCC(=C)C(C)=O | 24.6 ± 0.6 | -33.7 ± 0.6 |
| C=C1CN=C1C.C=O | 37.2 ± 0.6 | +1.6 ± 0.6 |

---

**Br[C@H]1[C@@H]2C=C[C@H]12.O=C1OC1=O**

| product | barrier (kcal/mol) | reaction energy (kcal/mol) |
|---|---|---|
| O=C1OC(=O)[C@@H]2[C@H]1[C@H]1[C@H](Br)[C@@H]21 | 44.2 ± 2.1 | -86.1 ± 0.8 |

---

**BC(C)/N=C(/S)C#C**

| product | barrier (kcal/mol) | reaction energy (kcal/mol) |
|---|---|---|
| C=C1BC(C)N=C1S | 16.0 ± 0.6 | -44.7 ± 0.6 |
| BC=C=C(S)/N=C/C | 24.0 ± 0.6 | -8.5 ± 0.6 |
| BC(C)NC(=S)C#C | 26.8 ± 0.6 | -13.9 ± 0.6 |
| B/C(C)=N\C(S)=C=C | 29.1 ± 0.6 | +27.6 ± 0.6 |

---

**FC1C=C(CCl)OC1**

| product | barrier (kcal/mol) | reaction energy (kcal/mol) |
|---|---|---|
| ClCc1ccco1.F | 48.9 ± 0.6 | -3.2 ± 0.6 |
| FC1(CCl)C=CCO1 | 51.2 ± 0.6 | -4.5 ± 0.6 |
| O=C(CCl)[C@H]1C[C@H]1F | 60.4 ± 0.6 | +10.8 ± 0.6 |
| C/C(F)=C\C(=O)CCl | 69.1 ± 0.6 | -4.2 ± 0.6 |
| C=C1C=C(F)CO1.Cl | 69.3 ± 0.6 | +16.9 ± 0.6 |

---

**CCO[C@H](S)C[C@H](C)F**

| product | barrier (kcal/mol) | reaction energy (kcal/mol) |
|---|---|---|
| CC(F)CC=S.CCO | 40.2 ± 0.6 | +17.9 ± 0.6 |
| CCO/C=C/C(C)F.S | 58.5 ± 0.6 | +21.4 ± 0.6 |
| C=CCC(S)OCC.F | 61.5 ± 0.6 | +17.5 ± 0.6 |
| C/C=C\C(S)OCC.F | 62.6 ± 0.6 | +16.9 ± 0.6 |
| C/C=C/C(S)OCC.F | 64.4 ± 0.6 | +15.2 ± 0.6 |
| C=C.C[C@H](F)C[C@H](O)S | 74.3 ± 0.6 | +20.1 ± 0.6 |
| CC(C)F.CCOC=S | 81.5 ± 0.6 | +9.1 ± 0.6 |